Isomers by computed energy, eV (gas phase, electronic energies; best shapes found; ±0.02 eV)

isomer,energy
C[C@H]1OCO[C@@H]1CO,0.00
C/C=C(\CO)OCO,0.43
CCC1(OCO)CO1,0.67

---

isomer,energy
C=C1[C@H](S)CN[C@@]1(C)Br,0.00
C=NC(C)(Br)/C(C)=C/S,0.67
C=N[C@](C)(Br)[C@H](C)C=S,0.69